Isomers, calculated energies in kcal/mol (gas phase, electronic energies; best shapes found; ±0.5 kcal/mol)

C=C(C)C(O)(OC)C(C)=O < COC1(C(C)=O)OC1(C)C < C=C1C[C@@](C)(O)[C@]1(O)OC
0, 10, 14